Calculated relative energies of isomers, kcal/mol (gas phase, electronic energies; best shapes found; ±0.6 kcal/mol)

isomer,energy
CC[C@@](N)(F)CC1=N[C@H]1O,0.0
C=C(CC(N)(F)CC)N=O,20.4
CC[C@@](N)(F)C[C@H]1C=[N+]1[O-],50.9
CCC(N)(F)CC1=CN1O,55.9

isomer,energy
CC1(C)CC(N)NS1,0.0
CC1(C)CCNNS1,21.6
CC(C)(S)CCN=N,27.1
C=NNSC(C)(C)C,30.5
C=CC(C)(C)SNN,38.1
CC(C)=CCNNS,44.2
C=C(C)CCNNS,45.3
CC(C)([S-])CC[NH+]=N,53.6

isomer,energy
CCC(=O)C(N)C=O,0.0
C/C=C(\O)C(N)C=O,6.6
C/C=C\OC(O)C=N,21.0
C/C=C1\O[C@@H](O)[C@@H]1N,21.4

isomer,energy
CO[C@@]1(C)OC[C@@H](C)CN1C,0.0
CO[C@H](C)N(C)C[C@H](C)C=O,12.4
C=C(C)CN(C)C(C)(O)OC,13.9
[CH2-][NH+](C)C(C)(OC)O/C=C\C,82.5